[R]C(C=O)C=CN(C)C: computed barriers against R (electronic energies, gas phase; closed-shell steps only; lowest routes found; ±0.7 kcal/mol)

R = fluoromethyl: CN(C)/C=C/C(C=O)CF → CN(C)C1CC(CF)=CO1

R,barrier / kcal/mol,reaction energy / kcal/mol
acetyl,42.6,-10.4
silyl,51.9,-7.7
fluoromethyl,53.0,-4.7
methoxymethyl,55.3,-4.1
H,55.7,-2.8
methoxy,60.6,-3.0